Substituent effects on [R]CC=C=O with hydrogen cyanide (addition), calculated (gas phase, no zero-point energy; relative to separate molecules; lowest routes found; ±2 kJ/mol)

R = mercapto: C#N.O=C=CCS → N=COC#CCS

| R | barrier (kJ/mol) | reaction energy (kJ/mol) |
|---|---|---|
| difluoromethyl | 185 | 89 |
| H | 185 | 84 |
| 2-hydroxyethyl | 187 | 83 |
| allyl | 187 | 83 |
| cyano | 190 | 96 |
| bromo | 191 | 99 |
| 2-thienyl | 191 | 92 |
| mercapto | 192 | 93 |
| methoxy | 192 | 99 |